[1,3] hydrogen shift: 6 computed examples (electronic energies, gas phase; closed-shell steps only; machine-learned potential)

(barrier, reaction energy; kJ/mol)
CC(=O)Nc1c[nH]c(=O)nc1N → C/C(O)=N\c1c[nH]c(=O)nc1N: 178 ± 4, 36 ± 4
C/C([SiH3])=N/C#CCl → C=C([SiH3])NC#CCl: 278 ± 2, 15 ± 2
N=NSC1CCOC1=O → N=NSC1=C(O)OCC1: 316 ± 3, 76 ± 3
C=C[Si@H]1OC[C@@H](Cl)C1=O → C=C[Si]1=C(O)C(Cl)CO1: 330 ± 3, 125 ± 3
C=C(C)c1c[nH]c(=O)nc1N → C=C(C)C1C=[NH+]C([O-])=NC1=N: 341 ± 3, 178 ± 3
Nc1nc(=O)[nH]cc1-c1ccc(Cl)cc1 → N=C1N=C([O-])[NH+]=CC1c1ccc(Cl)cc1: 346 ± 4, 187 ± 4